Isomers, calculated energies in kcal/mol (gas phase, electronic energies; best shapes found; machine-learned potential, ±0.6 kcal/mol)

C=C(/C=C\C#CC)CC(C)=O < C=C(/C=C/C#CC)CC(C)=O < CC#CC1C=C(CC(C)=O)C1
0.0, 1.8, 13.8

---

CN/C=C1/CC(C)(F)NCN1 < C=NC(C)(F)C/C(N)=C/NC < C=NC(C)(F)CC(=N)CNC
0.0, 11.4, 13.1